Calculated barriers (gas phase, no zero-point energy; relative to separate molecules; from a machine-learned potential)

{"reactant": "CC1NC(=S)O1.CCC#CN=O", "reactions_ev": [{"product": "CC[C@@H](C#[N+][O-])N1C(=S)O[C@H]1C", "barrier": 1.58, "error": 0.09, "type": "addition"}]}

{"reactant": "Br/C=C1\\OCS1.CC1CNN1", "reactions_ev": [{"product": "CC1CNN1/C(=C/Br)OCS", "barrier": 1.45, "error": 0.03}, {"product": "C=S.CC1C[NH+](/C([O-])=C/Br)N1", "barrier": 1.5, "error": 0.03}]}